Calculated reactions (gas phase, no zero-point energy; relative to separate molecules; from a machine-learned potential)

C=P.COC(=O)OCc1ccc(F)cc1

| product | barrier (kcal/mol) |
|---|---|
| COC(=O)OCC1=C[C@H]2CP[C@@H]1C=C2F | 21 ± 1 |
| COC(=O)OC[C@@]12C=C[C@@](F)(C=C1)PC2 | 21 ± 1 |
| C=P[C@H]1C=C(F)C=C[C@@H]1COC(=O)OC | 47 ± 1 |
| C=POC(OC)OCc1ccc(F)cc1 | 52 ± 1 |
| C=PC(=O)OCc1ccc(F)cc1.CO | 68 ± 1 |

C=P.COCCOC(=O)OC

| product | barrier (kcal/mol) |
|---|---|
| COCCOC1(OC)CPO1 | 36 ± 1 |
| COPCCCOC(=O)OC | 54 ± 2 |
| C=POC.COCCOC=O | 58 ± 1 |
| C=POCCOC.COC=O | 60 ± 1 |
| COCCCPOC(=O)OC | 62 ± 1 |
| CCPOC(=O)OCCOC | 64 ± 1 |

C=P.COC(=O)OCC=O

| product | barrier (kcal/mol) |
|---|---|
| COC(=O)O/C=C/OPC | 24 ± 1 |
| COC(=O)O/C=C\OPC | 26 ± 1 |
| COC(=O)O/C=C/OCP | 35 ± 1 |
| COC(=O)CPOCC=O | 41 ± 1 |
| C=POC(OC)OCC=O | 52 ± 1 |

C=P.COC(=O)OCC(F)F

| product | barrier (kcal/mol) |
|---|---|
| COC(=O)CPOCC(F)F | 42 ± 1 |
| C=POC(OC)OCC(F)F | 52 ± 1 |
| CCPOC(=O)OCC(F)F | 58 ± 1 |
| C=POC.O=COCC(F)F | 58 ± 1 |
| C=POCC(F)F.COC=O | 59 ± 1 |
| COC(=O)OPCCC(F)F | 63 ± 2 |
| COC(=O)OC(PC)C(F)F | 75 ± 1 |